Addition, calculated barrier and reaction energy (electronic energies, gas phase; relative to separate molecules; closed-shell steps only; ±0.04 eV)

(barrier, reaction energy; eV)
N=C=C(O)ON.O=C1CCSN1>>N#C[C@](O)(ON)[C@]1(O)CCSN1  0.65  -1.75
C=C(N)CO.N/C=C/C(=O)O>>C[C@](N)(CO)[C@H](C=N)C(=O)O  1.09  -0.64
CC(=O)N1CS1.CNNC=N>>CNN/C=N\C(C)(O)N1CS1  1.52  0.00
Cc1con(C)c1=O.OCCC(F)Cl>>CC1=CON(C)[C@]1(O)OCC[C@H](F)Cl  1.71  0.43
CNC(=O)CF.CNC(=O)F>>C/N=C(/F)OC(O)(CF)NC  1.90  1.45
C=C1SC(C)S1.N=C1OCNO1>>C[C@@H]1S[C@@H](CN2COC(=N)O2)S1  2.84  -0.73